Calculated reaction energies (gas phase, electronic energies; relative to separate molecules; machine-learned potential, ±0.8 kcal/mol)

CP(C)C=C=O.c1ccoc1
  CP(C)/C=C1\O[C@@H]2C=C[C@H]1O2   ΔE = 7.3 kcal/mol  ([4+2] cycloaddition)
  CP(C)C#COC1C=COC1   ΔE = 31.4 kcal/mol  (addition)
  CP(C)C(=C=O)C1C=CCO1   ΔE = -3.5 kcal/mol  (addition)
  CP(C)CC(=O)c1ccoc1   ΔE = -27.4 kcal/mol  (addition)
  CP(C=C=O)CC1C=CCO1   ΔE = -2.0 kcal/mol  (addition)